Computed activation energies (gas phase, electronic energies; relative to separate molecules; closed-shell steps only; machine-learned potential, ±0.6 kcal/mol)

C(=[CH2:1])=[C:2]1OCS1.N[C:3]1=[CH:4]SN1>>N[C@:3]1([C@:2]2(C#[CH:1])OCS2)NS[CH2:4]1
broken C1–H5; formed C2–C3, H5–C4
Ea = 36.5 kcal/mol

c1ccc(OC2[CH2:1][NH+:2]2[BH3-:3])cc1>>c1ccc(OC([CH3:1])[NH:2][BH2:3])cc1
broken C1–N2, B3–H4; formed C1–H4
Ea = 56.7 kcal/mol

c1ccc(O[CH:2]2C[NH+:1]2[BH3-:3])cc1>>c1ccc(O[CH2:2]C[NH:1][BH2:3])cc1
broken N1–C2, N1–H4, B3–H5; formed N1–H5, C2–H4
Ea = 70.2 kcal/mol

[BH3-][NH+:2]1[CH2:1][CH:3]1Oc1ccccc1>>[BH3-][N+:2](=[CH2:1])[CH2:3]Oc1ccccc1
broken C1–C3, N2–H4; formed C3–H4
Ea = 87.0 kcal/mol

[BH3-][NH+]1[CH2:1][CH:2]1[O:3]c1ccccc1>>[BH3-][NH+]1[CH:1]=[CH:2]1.c1ccc([OH:3])cc1
broken C1–H4, C2–O3; formed O3–H4
Ea = 93.7 kcal/mol

N[CH:1]1C=N[CH2:2][O:3][C:4]1=O>>N/[CH:1]=C/N=[CH2:2].O=[C:4]=[O:3]
broken C1–C4, C2–O3
Ea = 39.9 kcal/mol

O=C1O[CH2:3]N=C[CH:2]1[NH2:1]>>O=c1o[cH:3]nc[cH:2]1.[NH3:1]
broken N1–C2, C3–H4; formed N1–H4
Ea = 50.7 kcal/mol

N[CH:1]1C=NC[O:2][C:3]1=O>>N[C:1](/C=N\C[OH:2])=[C:3]=O
broken C1–H4, O2–C3; formed O2–H4
Ea = 69.8 kcal/mol

NC1C=N[CH2:1][O:2][C:3]1=O>>NC(/C=N\[CH:1]=[O:2])[CH:3]=O
broken C1–H4, O2–C3; formed C3–H4
Ea = 70.1 kcal/mol

N[CH:1]1C=NCOC1=[O:2]>>N[C:1]1=C([OH:2])OCN=C1
broken C1–H3; formed O2–H3
Ea = 72.9 kcal/mol

CC(C)(C)[C:3]([B:2](C)[CH3:1])=[S:4]>>CC(C)(C)[C:3]1([CH3:1])[B:2](C)[S:4]1
broken C1–B2; formed C1–C3, B2–S4
Ea = 33.2 kcal/mol

C[B:1](C)[C:2](=[S:3])[C:4](C)(C)[CH3:5]>>C[B:1](C)[S:3][C:2](=[C:4](C)C)[CH3:5]
broken B1–C2, C4–C5; formed B1–S3, C2–C5
Ea = 41.1 kcal/mol

CC(C)(C(=S)[B:1](C)[CH3:2])[CH3:3]>>CC1(C)C(=S)[B:1](C)[CH2:3]1.[CH4:2]
broken B1–C2, C3–H4; formed B1–C3, C2–H4
Ea = 58.2 kcal/mol

CC(C)(C)C([B:2]([CH3:1])[CH3:3])=[S:4]>>CC(C)(C)C1=[S+:4][B-:2]1=[CH2:3].[CH4:1]
broken C1–B2, C3–H5; formed C1–H5, B2–S4
Ea = 68.4 kcal/mol

CO[C@H]1[C@@H](C#CF)[C@H:2]([Br:3])[CH2:1]1>>CO[C@H]1[C@@H](C#CF)[CH:2]=[CH:1]1.[BrH:3]
broken C1–H4, C2–Br3; formed Br3–H4
Ea = 61.3 kcal/mol

C[O:1][C@H:2]1[C@@H](C#CF)[C@H](Br)[CH2:3]1>>C[OH:1].FC#C[C@H]1[C@H](Br)[CH:3]=[CH:2]1
broken O1–C2, C3–H4; formed O1–H4
Ea = 75.4 kcal/mol

CC/C(=C(C)/C=[CH:1]/C)[NH2:2]>>CCC(/C(C)=C\[CH2:1]C)=[NH:2]
broken N2–H3; formed C1–H3
Ea = 43.7 kcal/mol

CC(/C=[CH:1]/C)=[C:2](/N)C[CH3:3]>>C/C(=C/[CH2:1]C)[C:2]1(N)C[CH2:3]1
broken C3–H4; formed C1–H4, C2–C3
Ea = 76.8 kcal/mol